Computed reactions and their energies (gas phase, no zero-point energy; products apart; closed-shell steps only; ±0.6 kcal/mol)

reaction, reaction energy (kcal/mol)
[BH3-]/[O+]=C(/F)Cc1ccc(N)cc1>>BOC(F)Cc1ccc(N)cc1,-33
N#CN=C=C=C=C1CC1>>N#CN=C1C2=C1C21CC1,+39
N#CN=C=C=C=C1CC1>>N#CC#CC1(C#N)CC1,-47
N#CN=C=C=C=C1CC1>>N#CN=C=C1C#CCC1,+30
N#CN=C=C=C=C1CC1>>N#CN=C=CC1=C2CC12,+21
N#CN=C=C=C=C1CC1>>C=CC#CC=C=NC#N,-20
CC(=O)C(=S)C=O>>C/C(O)=C1\SC1=O,+8
CC(=O)C(=S)C=O>>C/C([O-])=C1/C2O[S+]12,+20
CC(=O)C(=S)C=O>>CC(=O)[C]S.[C-]#[O+],+40
CC(=O)C(=S)C=O>>C=C1OC(O)C1=S,+18
CC(=O)C(=S)C=O>>C=C1OC1(S)C=O,+30
CC(=O)C(=S)C=O>>C=C(O)C(=S)C=O,+2